Calculated reactions and barriers (gas phase, electronic energies; reactants and products apart; closed-shell steps only; from a machine-learned potential)

C=C1CN[C@@]1(C)[CH2:1][C@H:2](C)[F:3]>>C=C1CNC1(C)/[CH:1]=[CH:2]/C.[FH:3]
broken C1–H4, C2–F3; formed F3–H4
barrier 245 ± 3 kJ/mol, ΔE 62 ± 3 kJ/mol

C[C@@:2]1([CH2:3][C@H:4](C)F)NCC1=[CH2:1]>>C[C:2]1=C([CH3:1])CN1.C[C:4](F)=[CH2:3]
broken C2–C3, C4–H5; formed C1–H5
barrier 266 ± 3 kJ/mol, ΔE 92 ± 3 kJ/mol

C=C1C[NH:1][C@:2]1(C[C@H](C)F)[CH3:3]>>C=C(C[NH2:1])[C:2](CC(C)F)=[CH2:3]
broken N1–C2, C3–H4; formed N1–H4
barrier 275 ± 3 kJ/mol, ΔE -32 ± 3 kJ/mol

C[C@H](F)C[C@@]1(C)[C:2](=[CH2:1])C[NH:3]1>>C[C@H](F)C[C@@]1(C)[C@@:2]2([CH3:1])C[N:3]12
broken N3–H4; formed C1–H4, C2–N3
barrier 344 ± 3 kJ/mol, ΔE 72 ± 3 kJ/mol

---

CO/[C:1](C)=[CH:2]/O/[CH:3]=C(/C)[OH:4]>>CO[C@H:1](C)[C@H:2]1O[C@H:3]1C(C)=[O:4]
broken O4–H5; formed C1–H5, C2–C3
barrier 178 ± 2 kJ/mol, ΔE -15 ± 2 kJ/mol

CO/[C:1](C)=[CH:2]/O/C=C(/C)[OH:3]>>CO[C:1]1(C)[CH2:2]OC=C(C)[O:3]1
broken O3–H4; formed C1–O3, C2–H4
barrier 200 ± 2 kJ/mol, ΔE -69 ± 2 kJ/mol

CO/C(C)=[CH:1]/[O:2]/C=C(/C)[OH:3]>>CC(C=[O:2])=[O:3].COC(C)=[CH2:1]
broken C1–O2, O3–H4; formed C1–H4
barrier 217 ± 9 kJ/mol, ΔE -11 ± 2 kJ/mol

CO/C(C)=C/O/[CH:1]=C(/C)[OH:2]>>CO/C(C)=C/O[CH2:1]C(C)=[O:2]
broken O2–H3; formed C1–H3
barrier 305 ± 2 kJ/mol, ΔE -24 ± 2 kJ/mol

CO/C(=C/[O:2]/[CH:3]=C(/C)O)[CH3:1]>>CC(O)=[CH2:3].COC(C=[O:2])=[CH2:1]
broken C1–H4, O2–C3; formed C3–H4
barrier 310 ± 9 kJ/mol, ΔE 21 ± 2 kJ/mol

C/C(O)=C/O/C=[C:2](/[O:1]C)[CH3:3]>>C/C(O)=C/OC=[C:2]=[CH2:3].C[OH:1]
broken O1–C2, C3–H4; formed O1–H4
barrier 375 ± 2 kJ/mol, ΔE 143 ± 2 kJ/mol

---

N[SiH2:3][C:2]1([CH3:1])OCCO1>>C1CO[C:2]O1.N[SiH2:3][CH3:1]
broken C1–C2, C2–Si3; formed C1–Si3
barrier 222 ± 2 kJ/mol, ΔE 142 ± 2 kJ/mol

C[C:1]1([SiH2]N)OC[CH2:2][O:3]1>>C[CH:1](OC[CH:2]=[O:3])[SiH2]N
broken C1–O3, C2–H4; formed C1–H4
barrier 239 ± 3 kJ/mol, ΔE 31 ± 2 kJ/mol

N[SiH2][C:2]1([CH3:1])OCC[O:3]1>>N[SiH2][C:2](OCC[OH:3])=[CH2:1]
broken C1–H4, C2–O3; formed O3–H4
barrier 258 ± 2 kJ/mol, ΔE 39 ± 2 kJ/mol

C[C:1]1([SiH2:2]N)OCC[O:3]1>>C/[C:1](OCC[OH:3])=[SiH:2]/N
broken C1–O3, Si2–H4; formed O3–H4
barrier 285 ± 2 kJ/mol, ΔE 145 ± 2 kJ/mol

---

C[CH:1]([F:2])[CH2:3][B:4]1BO1>>B1O[B:4]1[F:2].C[CH:1]=[CH2:3]
broken C1–F2, C3–B4; formed F2–B4
barrier 88 ± 2 kJ/mol, ΔE -42 ± 2 kJ/mol

C[CH:1]([F:2])[CH2:3]B1BO1>>C/[CH:1]=[CH:3]/B1BO1.[FH:2]
broken C1–F2, C3–H4; formed F2–H4
barrier 223 ± 2 kJ/mol, ΔE 50 ± 2 kJ/mol

B1OB1C[CH:2]([CH3:1])[F:3]>>B1OB1C[CH:2]=[CH2:1].[FH:3]
broken C1–H4, C2–F3; formed F3–H4
barrier 254 ± 2 kJ/mol, ΔE 73 ± 2 kJ/mol

FC(CB1[BH:2][O:3]1)[CH3:1]>>FC1CB([OH:3])[BH:2][CH2:1]1
broken C1–H4, B2–O3; formed C1–B2, O3–H4
barrier 354 ± 2 kJ/mol, ΔE 8 ± 2 kJ/mol

---

C1SC[C:2]2=[CH:1]C12.CP/[C:3](O)=N\[OH:4]>>CP[C@@:3](O)(N=[O:4])[C@:2]12CSC[C@H]1[CH2:1]2
broken O4–H5; formed C1–H5, C2–C3
barrier 79 ± 4 kJ/mol, ΔE -200 ± 4 kJ/mol

C1SC[C:2]2=[CH:1]C12.CP/C(O)=N\[OH:3]>>CP/C(O)=N\[O:3][C@:2]12CSC[C@H]1[CH2:1]2
broken O3–H4; formed C1–H4, C2–O3
barrier 140 ± 4 kJ/mol, ΔE -229 ± 4 kJ/mol

---

CC/C(C#[C:1]Br)=N/[CH3:2]>>CCC(=C=[CH:1]Br)N=[CH2:2]
broken C2–H3; formed C1–H3
barrier 165 ± 2 kJ/mol, ΔE -11 ± 2 kJ/mol

CC/C(=N/[CH3:2])[C:1]#CBr>>CC/C(N=[CH2:2])=[CH:1]\[C]Br
broken C2–H3; formed C1–H3
barrier 203 ± 2 kJ/mol, ΔE 128 ± 2 kJ/mol

C[CH2:1]/C(C#CBr)=[N:2]/C>>C/[CH:1]=C(\C#CBr)[NH:2]C
broken C1–H3; formed N2–H3
barrier 276 ± 2 kJ/mol, ΔE 13 ± 2 kJ/mol

C/N=C(/[CH2:1]C)[C:2]#[C:3]Br>>C/N=C1/[CH:1](C)/[C:2]1=[CH:3]/Br
broken C1–H4; formed C1–C2, C3–H4
barrier 321 ± 9 kJ/mol, ΔE 43 ± 2 kJ/mol

CC/C(C#[C:1]Br)=[N:2]/[CH3:3]>>CCC1=C=[C:1](Br)[CH2:3][NH:2]1
broken C3–H4; formed C1–C3, N2–H4
barrier 375 ± 3 kJ/mol, ΔE 24 ± 2 kJ/mol